Calculated reactions, lowest barriers found (electronic energies, gas phase; products apart; closed-shell steps only; machine-learned potential)

**CCCN1CCC(C)C1**

| product | reaction energy (kcal/mol) | barrier (kcal/mol) |
|---|---|---|
| C=CC.CC1CCNC1 | 21.5 ± 0.6 | 72.2 ± 0.6 |
| C.C=CN1CCC(C)C1 | 15.4 ± 0.6 | 95.9 ± 2.1 |